Lowest calculated barriers found (gas phase, no zero-point energy; relative to separate molecules; from a machine-learned potential, ±3 kJ/mol)

Reactant: CCN1C=C1.CSCC(=O)S
Product: CCN1CC1OC(=S)CSC
Barrier: 73 kJ/mol
Reaction energy: -228 kJ/mol

Reactant: CCN1C=C1.CSCC(=O)S
Product: CCN1CC1O/C(S)=C\SC
Barrier: 124 kJ/mol
Reaction energy: -169 kJ/mol